Calculated start, saddle point and product (gas phase, no zero-point energy; ±0.7 kcal/mol)

COC(=O)/C=C/SC.[C-]#N → CO/C([O-])=C\C(C#N)SC (addition)

Reactant (Å):
C 1.2 -0.2 0.4
C 0.8 -1.4 0.8
C -0.6 -1.8 0.7
O -1.1 -2.9 1.1
O -1.4 -0.9 0.1
C -2.7 -1.1 -0.2
S 2.9 0.3 0.4
C 2.7 2.0 -0.1
H 0.5 0.5 -0.1
H 1.4 -2.1 1.3
H -2.8 -2.0 -0.8
H -3.3 -1.3 0.8
H -3.1 -0.3 -0.7
H 1.8 2.1 -0.7
H 3.6 2.3 -0.6
H 2.5 2.6 0.8
C -0.7 2.0 -1.4
N -1.8 2.0 -1.7

Transition state (Å), 14.8 kcal/mol above it:
C 0.8 0.1 0.0
C 0.5 -1.2 0.3
C -0.8 -1.7 0.6
O -1.2 -2.8 0.8
O -1.7 -0.6 0.7
C -3.0 -1.0 1.0
S 2.5 0.5 0.2
C 2.6 2.2 -0.5
H 0.1 0.9 0.3
H 1.3 -2.0 0.1
H -3.4 -1.7 0.3
H -3.1 -1.5 2.0
H -3.6 -0.1 1.0
H 2.4 2.1 -1.5
H 3.6 2.6 -0.3
H 1.9 2.8 0.0
C 0.5 0.6 -2.0
N 0.3 0.7 -3.1

Product (Å), at -5.6 kcal/mol:
C 0.6 -0.0 -0.8
C 0.2 -1.4 -0.4
C -0.8 -1.7 0.5
O -1.2 -2.8 0.9
O -1.5 -0.6 0.9
C -2.6 -0.8 1.8
S 2.1 0.6 0.2
C 2.2 2.3 -0.5
H -0.2 0.7 -0.5
H 0.8 -2.2 -0.8
H -3.3 -1.5 1.3
H -2.2 -1.3 2.7
H -3.0 0.1 2.0
H 2.4 2.3 -1.5
H 3.0 2.8 0.0
H 1.3 2.9 -0.3
C 0.9 0.2 -2.2
N 1.2 0.3 -3.3

Changing bonds at start, saddle and product (Å; atoms numbered as listed): C1–C17 3.42, 2.09, 1.47


C=C1C(N)=C[C@@H]2C[C@H]12 → NC12C=CCC=C1C2 ([3,3] sigmatropic shift)

Reactant (Å):
C 2.1 -0.3 -0.7
C 0.8 -0.0 -0.4
C 0.3 0.5 0.9
N 1.2 0.7 2.0
C -1.0 0.6 0.9
C -1.6 0.2 -0.4
C -1.4 -1.3 -0.7
C -0.4 -0.3 -1.2
H 2.9 -0.1 -0.0
H 2.3 -0.6 -1.7
H 0.8 1.2 2.7
H 2.1 1.0 1.7
H -1.6 1.0 1.7
H -2.4 0.7 -0.9
H -1.1 -1.9 0.1
H -2.0 -1.8 -1.4
H -0.4 -0.1 -2.3

Transition state (Å), 43.3 kcal/mol above it:
C 2.0 0.5 -0.7
C 0.9 -0.4 -0.4
C 0.4 0.3 0.8
N 1.1 0.3 2.0
C -1.0 0.8 0.7
C -1.8 0.1 -0.0
C -1.4 -1.2 -0.7
C 0.0 -1.0 -1.2
H 2.7 0.8 -0.0
H 2.1 0.9 -1.7
H 0.9 1.1 2.6
H 2.0 0.0 1.9
H -1.3 1.6 1.3
H -2.9 0.4 -0.1
H -1.5 -2.0 -0.0
H -2.1 -1.4 -1.6
H 0.3 -1.2 -2.2

Product (Å), at 30.7 kcal/mol:
C 1.7 0.8 -0.4
C 0.9 -0.4 -0.5
C 0.5 0.5 0.6
N 0.9 0.1 2.0
C -0.9 0.9 0.5
C -1.7 0.1 -0.1
C -1.3 -1.3 -0.7
C 0.1 -1.1 -1.2
H 2.7 0.9 0.1
H 1.5 1.6 -1.2
H 1.2 1.0 2.5
H 1.7 -0.5 2.0
H -1.2 1.8 0.9
H -2.8 0.3 -0.2
H -1.4 -2.1 0.1
H -2.0 -1.6 -1.5
H 0.4 -1.5 -2.2

Bond lengths, start to saddle to product (Å; atoms in order): C6–C8 1.51, 2.46, 2.47; C1–C3 2.51, 2.18, 1.56


C[C@]1(CO)C(=S)OC[C@H]1O → C=O.CC1=C(S)OCC1O (loss of formaldehyde)

Reactant (Å):
C -0.1 -0.3 1.8
C 0.1 -0.0 0.3
C 0.8 -1.3 -0.3
O 2.0 -1.7 0.3
C 1.0 1.2 0.1
S 2.4 1.6 0.8
O 0.5 1.9 -1.0
C -0.7 1.3 -1.5
C -1.2 0.4 -0.4
O -1.9 -0.8 -0.8
H 0.9 -0.6 2.3
H -0.8 -1.1 2.0
H -0.5 0.6 2.3
H 0.9 -1.0 -1.4
H 0.1 -2.1 -0.3
H 2.5 -0.9 0.4
H -0.4 0.7 -2.4
H -1.3 2.1 -1.8
H -1.8 0.9 0.3
H -2.8 -0.5 -1.0

Transition state (Å), 41.7 kcal/mol above it:
C -0.2 -0.4 1.9
C -0.1 0.2 0.5
C 1.1 -1.4 -0.4
O 2.2 -1.5 0.3
C 0.9 1.1 0.0
S 2.5 1.2 0.7
O 0.6 1.7 -1.1
C -0.7 1.3 -1.5
C -1.3 0.4 -0.4
O -1.7 -0.9 -0.9
H 0.8 -0.6 2.3
H -0.8 -1.2 1.9
H -0.6 0.4 2.6
H 1.1 -1.0 -1.4
H 0.3 -2.1 -0.2
H 2.6 -0.3 0.5
H -0.7 0.8 -2.4
H -1.3 2.2 -1.6
H -2.1 0.9 0.2
H -2.7 -0.8 -1.1

Product (Å), at 26.4 kcal/mol:
C -0.1 -0.1 2.0
C -0.1 0.5 0.6
C 1.2 -2.2 -0.7
O 1.8 -2.3 0.4
C 0.9 1.0 -0.1
S 2.6 1.1 0.3
O 0.6 1.6 -1.3
C -0.9 1.6 -1.3
C -1.3 0.6 -0.3
O -1.5 -0.7 -0.8
H 0.8 0.0 2.5
H -0.3 -1.2 1.9
H -0.9 0.3 2.6
H 1.4 -1.4 -1.4
H 0.4 -2.9 -0.9
H 2.6 -0.2 0.8
H -1.2 1.3 -2.3
H -1.2 2.6 -1.1
H -2.2 0.9 0.2
H -2.4 -0.8 -1.2

Bond lengths, start to saddle to product (Å; atoms in order): C2–C3 1.55, 2.20, 3.26; O4–H16 0.96, 1.32, 2.29; S6–H16 2.51, 1.53, 1.34